Calculated reactions (gas phase, electronic energies; relative to separate molecules; closed-shell steps only)

C=C/C=C/C.N/C=C\C=C=O

| product | barrier (kcal/mol) |
|---|---|
| C=C[C@@H]1[C@H](N)C=CC(=O)[C@H]1C | 21.5 ± 0.8 |
| C=C=C[C@@H](C)[C@H](C=C=O)CN | 53.8 ± 0.8 |

* * *

CNOC(=S)C[SiH](C)C

| product | barrier (kcal/mol) |
|---|---|
| C=N.C[SiH](C)CC(=O)S | 35.2 ± 0.6 |
| CNSC(=O)C[SiH](C)C | 42.7 ± 2.1 |
| C=N.C[SiH](C)CC(O)=S | 55.3 ± 0.6 |
| C=[NH2+].C[SiH](C)CC(=O)[S-] | 69.5 ± 0.7 |

* * *

C=C1CS/C(=C/C)N1S

| product | barrier (kcal/mol) |
|---|---|
| C=C1CC(C)C(=S)N1S | 57.4 ± 2.1 |
| C=C[C@@]12SC[C@]1(C)N2S | 66.2 ± 0.7 |